Computed reactant, transition state and product (gas phase, electronic energies; machine-learned potential, ±1.3 kcal/mol)

C[C@@H]1CC[C@H]1N(C)N → C=CC.C=CN(C)N (retro-[2+2] cycloaddition)

22
reactant, positions in Å
C 1.2 2.1 0.2
C 0.2 1.2 -0.4
C -1.3 1.5 -0.1
C -1.3 0.3 0.9
C 0.1 -0.1 0.3
N -0.1 -1.3 -0.6
C -0.4 -2.5 0.1
N 1.1 -1.4 -1.4
H 1.1 3.1 -0.2
H 1.0 2.2 1.3
H 2.2 1.8 0.1
H 0.4 1.1 -1.5
H -2.0 1.4 -0.9
H -1.5 2.5 0.4
H -2.1 -0.4 0.8
H -1.2 0.6 2.0
H 0.9 -0.4 1.0
H 0.4 -2.7 0.8
H -1.3 -2.4 0.7
H -0.5 -3.3 -0.6
H 0.9 -2.0 -2.2
H 1.8 -1.9 -0.8

22
transition state, 62.2 kcal/mol above the reactant
C 0.9 2.8 0.1
C 0.1 1.9 -0.7
C -1.1 1.2 -0.1
C -0.7 0.3 1.0
C 0.4 -0.5 0.5
N 0.2 -1.6 -0.4
C -0.9 -2.5 -0.1
N 1.4 -2.2 -0.8
H 0.7 3.8 -0.1
H 0.9 2.6 1.1
H 2.0 2.7 -0.2
H 0.1 1.9 -1.8
H -1.6 0.6 -0.9
H -1.9 2.0 0.2
H -1.5 -0.3 1.4
H -0.3 0.9 1.9
H 1.4 -0.2 0.5
H -0.6 -3.2 0.8
H -1.8 -2.0 0.2
H -1.1 -3.1 -0.9
H 1.2 -2.6 -1.7
H 1.6 -2.9 -0.2

22
product, 16.7 kcal/mol relative to the reactant
C -1.3 3.7 -0.8
C -0.7 2.6 -1.5
C -0.4 1.4 -0.9
C 1.4 -0.6 1.9
C 1.5 -1.2 0.7
N 0.5 -1.9 0.0
C -0.7 -2.2 0.7
N 1.1 -3.0 -0.7
H -0.7 4.6 -0.8
H -2.3 4.0 -1.3
H -1.6 3.5 0.2
H -0.5 2.7 -2.5
H 0.1 0.6 -1.4
H -0.6 1.3 0.2
H 0.4 -0.7 2.5
H 2.2 -0.0 2.3
H 2.4 -1.2 0.2
H -0.5 -2.9 1.6
H -1.1 -1.3 1.1
H -1.4 -2.7 0.0
H 0.5 -3.2 -1.5
H 1.1 -3.8 -0.2

Changing bonds at start, saddle and product (Å; atoms numbered as listed): C2–C5 1.54, 2.76, 4.90; C3–C4 1.55, 1.53, 3.88